Ring opening, calculated (electronic energies, gas phase; closed-shell steps only)

barrier in kcal/mol
NP(F)C(=O)N1OS1 → NP(F)C(=O)[N+](=O)[S-]: 24.4 ± 2.2
C#CC1=CCON1 → C#C/C(C=C)=[NH+]/[O-]: 30.5 ± 0.5
CN1NC1C(=O)Cl → C/N=[NH+]\C=C(/[O-])Cl: 53.9 ± 0.5
CNC1ON1C → C[N-]O/C=[NH+]/C: 43.5 ± 2.0
C=C[C@H]1C[C@H]2O[C@@H]12 → C=CC1[CH-][O+]=CC1: 46.2 ± 2.0
F[C@H]1CO[C@@H]2O[C@@H]21 → FC1[CH-][O+]=COC1: 60.8 ± 0.5